Calculated reaction energies (gas phase, electronic energies; products apart; closed-shell steps only; ±3 kJ/mol)

{
  "reactant": "C1CSC2=C(C1)CCC2",
  "reactions_kj_mol": [
    {
      "product": "C=C.C=C1CCCC1=S",
      "reaction_energy": 181,
      "type": "retro-[4+2] cycloaddition"
    },
    {
      "product": "C=CCC1CCCC1=S",
      "reaction_energy": 87
    },
    {
      "product": "S=CCCC1=CCCC1",
      "reaction_energy": 98
    },
    {
      "product": "C=CSC1CCCC1=C",
      "reaction_energy": 113
    }
  ]
}

{
  "reactant": "C/N=C(\\C=O)[C@H]1C[C@H]1Cl",
  "reactions_kj_mol": [
    {
      "product": "C=N/C(=C\\O)[C@H]1C[C@H]1Cl",
      "reaction_energy": 4,
      "type": "[1,5] hydrogen shift"
    },
    {
      "product": "C/N=C(C=O)/C=C\\CCl",
      "reaction_energy": -29
    },
    {
      "product": "C=N[C@]1([C@H]2C[C@H]2Cl)CO1",
      "reaction_energy": 75
    },
    {
      "product": "C=[NH+]/C(=C\\[O-])[C@H]1C[C@H]1Cl",
      "reaction_energy": 34,
      "type": "[1,2] hydrogen shift"
    },
    {
      "product": "CN/C(C=O)=C1/CC1Cl",
      "reaction_energy": 12,
      "type": "[1,3] hydrogen shift"
    },
    {
      "product": "C/N=C(C=O)/C=C(/C)Cl",
      "reaction_energy": -45
    },
    {
      "product": "C=N/C(C=O)=C/CCCl",
      "reaction_energy": -49
    }
  ]
}